Easiest reactions found, calculated (gas phase, electronic energies; reactants and products apart)

# CC1C(O)=C1F.O=c1on2nc1OC2

| product | reaction energy (kcal/mol) | barrier (kcal/mol) | kind |
|---|---|---|---|
| C[C@@H]1C(=O)[C@]1(F)[C@]1(O)ON2COC1=N2 | -30.3 ± 2.2 | 19.0 ± 2.2 | addition |

* * *

# CC(CF)C(=O)CCN

| product | reaction energy (kcal/mol) | barrier (kcal/mol) | kind |
|---|---|---|---|
| C=C(O)C(C)CF.C=N | 33.5 ± 0.6 | 46.9 ± 0.6 |  |
| CC(CF)/C(O)=C/CN | 5.9 ± 0.6 | 49.6 ± 0.6 |  |
| C=CN.CC(C=O)CF | 26.5 ± 0.6 | 66.3 ± 0.6 |  |
| CC(F)CC(=O)CCN | -2.2 ± 0.6 | 90.0 ± 0.7 |  |
| CCCF.O=C1CCN1 | 13.5 ± 0.6 | 90.9 ± 0.6 |  |
| CC(=C=O)CF.CCN | 29.8 ± 0.6 | 91.2 ± 0.6 |  |

* * *

# C=CC1=CC(C(C)C)C1

| product | reaction energy (kcal/mol) | barrier (kcal/mol) | kind |
|---|---|---|---|
| C=CC(=C)/C=C/C(C)C | -5.2 ± 0.4 | 35.6 ± 0.4 | ring opening |
| CC(C)[C@@H]1CC2=CC[C@@H]21 | 36.7 ± 0.4 | 59.6 ± 0.4 | ring closure (ring of 4) |
| C=CC.C=CC1C=CC1 | 32.8 ± 0.4 | 66.5 ± 0.4 | loss of propene |
| C/C=C1/C[C@@H]2[C@H]1C2(C)C | 7.0 ± 0.4 | 84.1 ± 0.4 |  |